Isomers, calculated energies in kJ/mol (gas phase, electronic energies; best shapes found; ±3 kJ/mol)

C[BH2-][N+]1=CC=CC1OC < CB[C@@H]1C=C[C@@H](OC)N1 < C[BH2-]C1C=CC(OC)=[NH+]1 < BCC1(OC)C=CCN1
0, 15, 17, 60

---

C/C=C1\NC(=S)C1C < CCC1=NC(=S)C1C < C[C@@H]1C(=N)[C@@H](C)C1=S < C/C=C1\N=C(S)C1C < C=C[C@@]12N[C@]1(S)[C@H]2C
0, 37, 40, 57, 214

---

O=C1C/C(=C\Br)CCS1 < O=C1CC(Br)=CCCS1 < OC1=C/C(=C\Br)CCS1 < C=C/C(=C/Br)CC(=O)S < C=C/C(=C/Br)CC(O)=S < O=C=C/C(=C\Br)CCS < O=CC/C(=C\Br)CC=S
0, 11, 36, 61, 73, 96, 120

---

CO[C@@H]1C(C)=CC(=O)[C@H]1Cl < CC1=C(C=O)COC1CCl < COC(CCl)C(C)=C=C=O < C=C(C#CO)C(CCl)OC
0, 10, 162, 234